Substituent effects on [R]C=CC=C with water (addition), computed (gas phase, no zero-point energy; relative to separate molecules; closed-shell steps only; lowest routes found; from a machine-learned potential, ±0.5 kcal/mol)

R = chloro: C=C/C=C/Cl.O → OCC/C=C/Cl

| R | barrier (kcal/mol) | reaction energy (kcal/mol) |
|---|---|---|
| cyclobutyl | 61 | -8 |
| trifluoromethyl | 57 | -9 |
| H | 60 | -9 |
| 4-fluorophenyl | 60 | -7 |
| chloro | 60 | -9 |